Lowest calculated barriers found (gas phase, electronic energies; products apart; closed-shell steps only)

From BNC(=C=C(C)N)CO
- BN/C(=C\C(C)=[NH2+])C[O-]: barrier 35.0 ± 0.6 kcal/mol, ΔE = 31.7 ± 0.7 kcal/mol  ([1,4] hydrogen shift)
- [BH2-]=NC(=C=C(C)[NH3+])CO: barrier 54.4 ± 0.6 kcal/mol, ΔE = 47.5 ± 0.7 kcal/mol  ([1,5] hydrogen shift)
- BNC#CC(C)N.C=O: barrier 55.0 ± 0.6 kcal/mol, ΔE = 31.0 ± 0.6 kcal/mol  (loss of formaldehyde)
- B/N=C(\C=C(\C)N)CO: barrier 55.5 ± 0.6 kcal/mol, ΔE = -15.4 ± 0.6 kcal/mol  ([1,3] hydrogen shift)
- BN=C(/C=C(\C)N)CO: barrier 59.6 ± 0.6 kcal/mol, ΔE = -11.8 ± 0.6 kcal/mol  ([1,3] hydrogen shift)
- BNC1=C(C(C)N)OC1: barrier 80.9 ± 0.7 kcal/mol, ΔE = 3.4 ± 0.6 kcal/mol
- BNC=C=C(C)N.C=O: barrier 90.1 ± 0.6 kcal/mol, ΔE = 20.5 ± 0.6 kcal/mol  (loss of formaldehyde)

From C=NC1(O)NOC1=O
- C=NC(=N)O.O=C=O: barrier 34.5 ± 2.1 kcal/mol, ΔE = -64.5 ± 0.6 kcal/mol  (retro-[2+2] cycloaddition)
- C=NC(=O)C(=O)ON: barrier 45.9 ± 0.6 kcal/mol, ΔE = -7.2 ± 0.6 kcal/mol
- O=C1ONCN=C1O: barrier 46.1 ± 0.7 kcal/mol, ΔE = -19.8 ± 0.6 kcal/mol  ([1,3] shift of a group)
- C=NC1=NOC1=O.O: barrier 62.6 ± 0.6 kcal/mol, ΔE = 15.9 ± 0.6 kcal/mol  (loss of water)

From C=C(CC(C)CN)PC
- CP[C@]1(C)C[C@H](C)CN1: barrier 54.2 ± 0.6 kcal/mol, ΔE = -12.8 ± 0.6 kcal/mol
- C[C@H](CN)C[C@@H]1CP1C: barrier 56.3 ± 2.1 kcal/mol, ΔE = -3.4 ± 0.6 kcal/mol
- CP[C@H]1CNC[C@@H](C)C1: barrier 63.1 ± 0.6 kcal/mol, ΔE = -15.5 ± 0.6 kcal/mol
- CP[C@H]1C[C@H]1[C@H](C)CN: barrier 81.2 ± 2.1 kcal/mol, ΔE = 4.7 ± 0.6 kcal/mol
- C=C(CCC)PC.C=N: barrier 106.0 ± 0.6 kcal/mol, ΔE = 22.3 ± 0.6 kcal/mol

From CN(C)C1(Cl)CCC1=C=O
- CN(CCl)C1=C(C=O)CC1: barrier 44.4 ± 0.7 kcal/mol, ΔE = -9.1 ± 0.7 kcal/mol
- CN(C)C(=C=C=O)CCCl: barrier 61.7 ± 0.7 kcal/mol, ΔE = -4.3 ± 0.7 kcal/mol
- C=C(Cl)C(=C)C(=O)N(C)C: barrier 68.1 ± 0.7 kcal/mol, ΔE = -21.8 ± 0.7 kcal/mol
- C=NC.O=CC1=C(Cl)CC1: barrier 70.2 ± 0.8 kcal/mol, ΔE = 19.3 ± 0.7 kcal/mol
- CN1CC(=O)[C@H]2CC[C@@]21Cl: barrier 72.8 ± 0.7 kcal/mol, ΔE = -1.2 ± 0.7 kcal/mol
- CN(C)[C@@]1(Cl)[C@H]2C[C@H]21.[C-]#[O+]: barrier 84.2 ± 0.7 kcal/mol, ΔE = 26.4 ± 0.7 kcal/mol  (loss of carbon monoxide)
- CN(C)/C(Cl)=C\CC#CO: barrier 86.9 ± 0.7 kcal/mol, ΔE = 28.9 ± 0.7 kcal/mol
- CN(C)C1(Cl)CC=C1C=O: barrier 89.8 ± 0.7 kcal/mol, ΔE = 1.5 ± 0.7 kcal/mol  ([1,3] hydrogen shift)

From CC[SiH2]/N=N\C(=N)N(C)OC
- C=NC(=N)/N=N\[SiH2]CC.CO: barrier 64.1 ± 0.8 kcal/mol, ΔE = -11.7 ± 0.8 kcal/mol  (loss of methanol)

From NC(=S)C1(N)C=CC[SiH2]1
- N=C(S)C1(N)C=CC[SiH2]1: barrier 40.2 ± 0.6 kcal/mol, ΔE = 13.4 ± 0.6 kcal/mol  ([1,3] hydrogen shift)
- NC(=S)C1([NH3+])C=C[CH-][SiH2]1: barrier 46.1 ± 0.7 kcal/mol, ΔE = 41.7 ± 0.6 kcal/mol  ([1,4] hydrogen shift)
- N=C=S.NC1=CCC[SiH2]1: barrier 53.9 ± 0.6 kcal/mol, ΔE = 16.9 ± 0.6 kcal/mol
- N[C@]12C=CC[Si@H]1[NH2+][C@H]2[S-]: barrier 70.4 ± 0.6 kcal/mol, ΔE = 24.4 ± 0.6 kcal/mol
- C=CC[SiH2]C(=N)C(N)=S: barrier 74.2 ± 0.7 kcal/mol, ΔE = 11.0 ± 0.6 kcal/mol
- NC(=S)[C@]12N[C@H]1CC[SiH2]2: barrier 84.1 ± 0.6 kcal/mol, ΔE = 7.2 ± 0.6 kcal/mol
- N=C=S.NC1C=CC[SiH2]1: barrier 95.7 ± 0.6 kcal/mol, ΔE = 23.9 ± 0.7 kcal/mol